Calculated reactions, lowest barriers found (gas phase, no zero-point energy; reactants and products apart; closed-shell steps only)

{"reactant": "C/C=C/SC(C)(O)OCCl", "reactions_kcal_mol": [{"product": "C/C=C/S.CC(=O)OCCl", "reaction_energy": -2, "barrier": 38, "error": 1}, {"product": "C/C=C/SC(C)=O.OCCl", "reaction_energy": 1, "barrier": 45, "error": 1}, {"product": "C.C/C=C/SC(=O)OCCl", "reaction_energy": -4, "barrier": 85, "error": 1, "type": "loss of methane"}]}

---

{"reactant": "C1CCC1", "reactions_kcal_mol": [{"product": "C=C.C=C", "reaction_energy": 22, "barrier": 68, "error": 2, "type": "retro-[2+2] cycloaddition"}, {"product": "C=CCC", "reaction_energy": -6, "barrier": 77, "error": 2}, {"product": "CC1CC1", "reaction_energy": 0, "barrier": 95, "error": 2}]}

---

{"reactant": "C[S+]1[BH2-]C1(C)C(C)(C)Br", "reactions_kcal_mol": [{"product": "CSBC(C)C(C)(C)Br", "reaction_energy": -22, "barrier": 33, "error": 1}, {"product": "Br.C=C(C)C1(C)[BH2-][S+]1C", "reaction_energy": 21, "barrier": 49, "error": 1, "type": "loss of hydrogen bromide"}]}

---

{"reactant": "CC1=C(P)C1C.FCC(=S)Cl", "reactions_kcal_mol": [{"product": "CC1=C(P)[C@]1(C)S[C@H](Cl)CF", "reaction_energy": -24, "barrier": 14, "error": 1, "type": "addition"}]}

---

{"reactant": "C[C@]1(N)O[C@@]1([SiH3])CO", "reactions_kcal_mol": [{"product": "CC(=O)C([SiH3])C=O.N", "reaction_energy": -18, "barrier": 51, "error": 1, "type": "loss of ammonia"}, {"product": "CC(=N)C(O)([SiH3])CO", "reaction_energy": -13, "barrier": 57, "error": 1}, {"product": "CC(N)(O)/C([SiH3])=C/O", "reaction_energy": -17, "barrier": 59, "error": 1}, {"product": "CC(N)(O)C(=[SiH2])CO", "reaction_energy": 5, "barrier": 60, "error": 1}]}

---

{"reactant": "CO/C=C/COC=O", "reactions_kcal_mol": [{"product": "C=CC(OC)OC=O", "reaction_energy": 0, "barrier": 35, "error": 1, "type": "[3,3] sigmatropic shift"}, {"product": "C=CCOC.O=C=O", "reaction_energy": -13, "barrier": 49, "error": 1, "type": "loss of carbon dioxide"}, {"product": "CO[C@H]1C[C@@H]1OC=O", "reaction_energy": 12, "barrier": 61, "error": 1}, {"product": "C=C=COC.O=CO", "reaction_energy": 30, "barrier": 68, "error": 1, "type": "loss of formic acid"}, {"product": "CO/C=C/CO.[C-]#[O+]", "reaction_energy": 12, "barrier": 74, "error": 1, "type": "loss of carbon monoxide"}, {"product": "CC(C=O)COC=O", "reaction_energy": -18, "barrier": 79, "error": 1, "type": "[1,3] shift of a group"}]}

---

{"reactant": "C#CC1(CN)N=CN[SiH2]1", "reactions_kcal_mol": [{"product": "C=C=C1N=CN[SiH2]1.C=N", "reaction_energy": 18, "barrier": 44, "error": 1}, {"product": "C#CC1=NCN[SiH2]1.C=N", "reaction_energy": 32, "barrier": 57, "error": 1}, {"product": "C=C1[SiH2]N=CN=C1CN", "reaction_energy": -14, "barrier": 61, "error": 1}, {"product": "C#C.NCC1=NC=N[SiH2]1", "reaction_energy": 33, "barrier": 70, "error": 1, "type": "loss of acetylene"}]}

---

{"reactant": "CSC1=C(F)C(S)OCC1", "reactions_kcal_mol": [{"product": "CS/C(CCO)=C(\\F)C=S", "reaction_energy": 8, "barrier": 41, "error": 1}, {"product": "CSC1=CCOC=C1F.S", "reaction_energy": 22, "barrier": 51, "error": 1, "type": "loss of hydrogen sulfide"}, {"product": "C/[S+]=C1/CCO[C@H]([S-])[C@H]1F", "reaction_energy": 49, "barrier": 54, "error": 2, "type": "[1,3] hydrogen shift"}, {"product": "CS[C@H]1CCO[C@@H]2S[C@]12F", "reaction_energy": 1, "barrier": 60, "error": 1}, {"product": "CSC1=C=C(S)OCC1.F", "reaction_energy": 44, "barrier": 94, "error": 1, "type": "loss of hydrogen fluoride"}]}